Calculated reactions, lowest barriers found (electronic energies, gas phase; products apart; closed-shell steps only; from a machine-learned potential)

reaction, barrier, reaction energy (kJ/mol)
CCC(C)(C)CN>>C=C(C)CC.[CH2-][NH3+]  363 ± 2  370 ± 2
CCC(C)(C)C(N)=O>>CCC(C)(C)C(=N)O  185 ± 2  44 ± 2
CCC(C)(C)C(N)=O>>CCC(C)C.N=C=O  365 ± 2  70 ± 2
CCC(C)(C)C(N)=O>>CC1(C)CCOC1N  459 ± 9  81 ± 2
CCC(C)(C)C(N)=O>>CC(C)C(C)O[C]N  476 ± 2  201 ± 2
CCC(C)(C)C(N)=O>>CC(C)C(C)C(N)=O  526 ± 9  0 ± 2
CCC(C)(C)c1ccc(Cl)cc1>>CC1(C)CCC2C=C(Cl)CC=C21  423 ± 4  67 ± 4
CCC(C)(C)C(C)(C)C>>C=C(C)C.CCC(C)C  442 ± 2  76 ± 2